Easiest reactions found, calculated (gas phase, electronic energies; products apart; closed-shell steps only)

**C=C=C=CCSC(C)(O)N=C**

| product | reaction energy (kJ/mol) | barrier (kJ/mol) |
|---|---|---|
| C=C=C=CCS.C=NC(C)=O | 24 ± 3 | 167 ± 3 |
| C=C=C[C@@H]1CS[C@@](C)(N=C)O1 | -87 ± 3 | 217 ± 3 |
| C=C=C[C@@H]1CS[C@](C)(N=C)O1 | -84 ± 3 | 228 ± 3 |
| C=C=C=CCS.C=NC(=C)O | 85 ± 3 | 229 ± 9 |
| C=CC#CCSC(C)(O)N=C | -37 ± 3 | 250 ± 3 |
| C=C=C=CCSC(=C)N=C.O | 66 ± 3 | 297 ± 3 |
| C.C=C=C=CCSC(=O)N=C | 2 ± 3 | 346 ± 3 |

**CCCC(SC)C(=S)ON**

| product | reaction energy (kJ/mol) | barrier (kJ/mol) |
|---|---|---|
| C=S.CCC/C=C(\S)ON | 180 ± 3 | 209 ± 3 |
| CCCC([C]S)SC.N=O | 363 ± 9 | 369 ± 3 |

**C=C(/C=N\CN)S[SiH3]**

| product | reaction energy (kJ/mol) | barrier (kJ/mol) |
|---|---|---|
| [SiH3]SC1=C[N-]C[NH2+]C1 | 80 ± 3 | 140 ± 2 |
| NC/N=C\C(=S)C[SiH3] | 48 ± 2 | 180 ± 2 |